Lowest calculated barriers found (gas phase, no zero-point energy; products apart; closed-shell steps only; machine-learned potential, ±0.6 kcal/mol)

**CNC(OC)C(C)(C)O**

| product | barrier (kcal/mol) | reaction energy (kcal/mol) | kind |
|---|---|---|---|
| C.CNC(OC)C(C)=O | 88.0 | 11.7 | loss of methane |
| [CH2-][OH+]C(NC)C(C)(C)O | 91.1 | 82.2 | [1,2] hydrogen shift |
| C.CNC(=O)C(C)(C)O | 98.5 | -20.4 | loss of methane |